Easiest reactions found, calculated (electronic energies, gas phase; relative to the pair in contact; products in contact; closed-shell steps only; ±3 kJ/mol)

Start: C#C/C=C/N(C)C.[OH-]
* O.[CH-]=C=C=CN(C)C, ΔE = -6 kJ/mol, activation energy 14 kJ/mol
* C#C/C=C/N([CH2-])C.O, ΔE = +22 kJ/mol, activation energy 27 kJ/mol
* [CH-]=C(O)/C=C/N(C)C, ΔE = -3 kJ/mol, activation energy 81 kJ/mol
* C#CC(O)[CH-]N(C)C, ΔE = +81 kJ/mol, activation energy 96 kJ/mol


Start: CC(=O)OC=C=O.[C-]#N
* CC(=O)O/C=C(\[O-])C#N, ΔE = -136 kJ/mol, activation energy 16 kJ/mol
* C#N.CC(=O)OC#C[O-], ΔE = +29 kJ/mol, activation energy 37 kJ/mol
* CC1(C#N)OC=C([O-])O1, ΔE = -62 kJ/mol, activation energy 43 kJ/mol
* CC([O-])(C#N)OC=C=O, ΔE = +10 kJ/mol, activation energy 45 kJ/mol


Start: CN(C)/C=C\Br.C[O-]
* C#CN(C)C.CO.[Br-], ΔE = -114 kJ/mol, activation energy 12 kJ/mol
* CN(C)/C=[C-]\Br.CO, ΔE = +7 kJ/mol, activation energy 26 kJ/mol


Start: C=CN(C)C.O=P([O-])(O)O
* C=C[N-]C.COP(=O)(O)O, ΔE = +208 kJ/mol, activation energy 240 kJ/mol
* C=CNC.COP(=O)([O-])O, ΔE = +8 kJ/mol, activation energy 241 kJ/mol


Start: CN(C)/C=C\CF.C[O-]
* CO.[CH2-]N(C)/C=C\CF, ΔE = +43 kJ/mol, activation energy 44 kJ/mol
* COC/C=C\N(C)C.[F-], ΔE = -62 kJ/mol, activation energy 66 kJ/mol


Start: CN(C)/C=C\C(F)(F)F.[Cl-]
* CCl.C[N-]/C=C\C(F)(F)F, ΔE = +143 kJ/mol, activation energy 341 kJ/mol
* CN(C)/C=C/Cl.F[C-](F)F, ΔE = +274 kJ/mol, activation energy 412 kJ/mol
* C=CC(F)(F)F.C=NC.[Cl-], ΔE = +71 kJ/mol, activation energy 447 kJ/mol


Start: C=[O+]C.O=C=CS
* C=O.CC(S)C#[O+], ΔE = -126 kJ/mol, activation energy 179 kJ/mol
* C=O.C[SH+]C=C=O, ΔE = -87 kJ/mol, activation energy 185 kJ/mol
* C=O.C[O+]=C=CS, ΔE = +62 kJ/mol, activation energy 212 kJ/mol


Start: COCC=C=O.O=[N+]=O
* C[O+](CC=C=O)ON=O, ΔE = +83 kJ/mol, activation energy 109 kJ/mol


Start: C=C[O-].O=C=Cc1cccs1
* C=CO.[O-]C#Cc1cccs1, ΔE = -34 kJ/mol, activation energy 2 kJ/mol
* [O-]/C(=C\c1cccs1)C[C]O, ΔE = +90 kJ/mol, activation energy 305 kJ/mol


Start: CC(=O)CC=C=O.O=N[O-]
* CC(=O)C/C=C(/[O-])ON=O, ΔE = -28 kJ/mol, activation energy 8 kJ/mol
* C/C([O-])=C/C=C=O.O=NO, ΔE = +51 kJ/mol, activation energy 56 kJ/mol


Start: CN(C)/C=C\Cl.[Cl-]
* CCl.C[N-]/C=C\Cl, ΔE = +177 kJ/mol, activation energy 203 kJ/mol


Start: O=C=Cc1ccc(Cl)cc1.[Br-]
* [O-]/C(Br)=C/c1ccc(Cl)cc1, ΔE = 0 kJ/mol, activation energy 8 kJ/mol